Substituent effects on [R]CC(=O)CO ([1,3] hydrogen shift), calculated (gas phase, electronic energies; closed-shell steps only; lowest routes found; from a machine-learned potential)

R = methyl: CCC(=O)CO → CC/C(O)=C\O

barrier, reaction energy (kcal/mol)
- 2-hydroxyethyl  73.7 ± 0.3  13.1 ± 0.3
- H  71.0 ± 0.2  14.6 ± 0.2
- carbamoyl  70.8 ± 0.6  10.8 ± 0.6
- methoxycarbonyl  71.6 ± 0.4  10.2 ± 0.4
- methyl  71.6 ± 0.3  15.2 ± 0.2
- trifluoromethoxy  73.1 ± 0.7  10.8 ± 0.7
- methylsulfinyl  72.3 ± 0.6  9.3 ± 0.6
- chloromethyl  70.5 ± 0.5  12.5 ± 0.5
- phenoxy  73.4 ± 0.5  11.9 ± 0.5
- propynyl  72.9 ± 0.3  12.9 ± 0.3
- carboxymethyl  72.4 ± 0.4  16.5 ± 0.4
- hydroxymethyl  71.1 ± 0.3  13.0 ± 0.3
- vinyl  71.0 ± 0.3  13.1 ± 0.3
- chloro  72.5 ± 0.4  10.4 ± 0.4
- cyanomethyl  71.9 ± 0.6  13.7 ± 0.6
- hydroxy  71.8 ± 0.3  13.4 ± 0.2
- 2-thienyl  71.5 ± 0.7  13.4 ± 0.7
- silyl  70.0 ± 0.4  15.7 ± 0.4
- propargyl  70.5 ± 0.3  12.8 ± 0.3
- 2-oxopropyl  76.5 ± 0.4  13.1 ± 0.4
- fluoromethyl  72.1 ± 0.5  12.2 ± 0.5
- methoxymethyl  71.0 ± 0.3  12.1 ± 0.3
- 2-furyl  72.5 ± 0.4  12.9 ± 0.4
- methylthio  73.2 ± 0.5  11.6 ± 0.5
- bromo  71.9 ± 0.4  9.6 ± 0.4
- oxiranyl  72.3 ± 0.3  10.8 ± 0.3
- cyclopropyl  70.8 ± 0.3  14.5 ± 0.3
- dihydroxyboryl  73.5 ± 0.6  19.1 ± 0.6
- 4-fluorophenyl  71.5 ± 0.8  13.0 ± 0.8
- formyl  71.0 ± 0.3  10.3 ± 0.3
- cyclobutyl  71.5 ± 0.4  14.7 ± 0.4
- cyano  72.5 ± 0.5  11.3 ± 0.5
- dimethylphosphino  70.4 ± 0.6  14.1 ± 0.6
- difluoromethyl  73.8 ± 0.6  11.7 ± 0.6
- ethyl  71.5 ± 0.3  14.9 ± 0.3
- trifluoromethyl  70.9 ± 0.6  10.4 ± 0.6